Calculated barriers for different R in [R]c1ccc[nH]1 ([1,5] hydrogen shift) (electronic energies, gas phase; closed-shell steps only; lowest routes found; ±0.02 eV)

R = carbamoyl: NC(=O)c1ccc[nH]1 → NC(=O)C1C=CC=N1

R,barrier / eV,reaction energy / eV
trimethylsilyl,2.08,0.57
tert-butyl,2.08,0.65
ethyl,2.09,0.66
cyclopropyl,2.10,0.71
silyl,2.10,0.61
2-hydroxyethyl,2.10,0.60
cyclobutyl,2.11,0.69
methyl,2.11,0.68
dimethylphosphino,2.12,0.64
isopropyl,2.14,0.66
hydroxymethyl,2.14,0.62
methoxymethyl,2.16,0.69
dimethylamino,2.17,0.69
hydroxy,2.18,0.71
allyl,2.19,0.70
fluoromethyl,2.20,0.66
oxiranyl,2.20,0.75
cyanomethyl,2.20,0.63
2-thienyl,2.20,0.87
vinyl,2.21,0.90
amino,2.21,0.70
trifluoromethyl,2.22,0.67
chloromethyl,2.22,0.67
fluoro,2.22,0.63
bromo,2.22,0.62
mercapto,2.23,0.76
carboxymethyl,2.23,0.72
trifluoromethoxy,2.24,0.68
chloro,2.24,0.69
carbamoyl,2.24,0.83
methylsulfonyl,2.26,0.68
difluoromethyl,2.26,0.69
methylthio,2.28,0.73
acetoxy,2.28,0.66
methoxy,2.29,0.75
ethynyl,2.29,0.96
cyano,2.33,0.94
acetyl,2.37,1.02
dihydroxyboryl,2.41,0.79
methoxycarbonyl,2.41,1.07
carboxy,2.45,1.09
formyl,2.50,1.07